Calculated barriers (electronic energies, gas phase; closed-shell steps only; machine-learned potential)

# FC(F)c1cc(C2CO2)[nH]n1
* FC(F)c1cc(C2CO2)n[nH]1, barrier 221 ± 3 kJ/mol  ([1,5] hydrogen shift)
* O=CCc1cc(C(F)F)n[nH]1, barrier 223 ± 9 kJ/mol
* FC(F)C1=C[C@@H]([C@H]2CO2)N=N1, barrier 244 ± 3 kJ/mol  ([1,5] hydrogen shift)
* CC(=O)c1cc(C(F)F)n[nH]1, barrier 267 ± 9 kJ/mol
* O=C/C=C1\CC(C(F)F)=NN1, barrier 359 ± 9 kJ/mol

# FC(F)(F)c1cc(Br)[nH]n1
* FC(F)(F)c1cc(Br)n[nH]1, barrier 216 ± 3 kJ/mol  ([1,5] hydrogen shift)
* FC(F)(F)C1=CC(Br)N=N1, barrier 245 ± 3 kJ/mol  ([1,5] hydrogen shift)
* FC(F)(F)[n+]1[c-]cc(Br)[nH]1, barrier 437 ± 3 kJ/mol  ([1,2] shift of a group)

# N#Cc1cc(B(O)O)[nH]n1
* N#Cc1cc(B(O)O)n[nH]1, barrier 243 ± 3 kJ/mol  ([1,5] hydrogen shift)
* N#CC1=CC(B(O)O)N=N1, barrier 258 ± 3 kJ/mol  ([1,5] hydrogen shift)
* N#Cc1cc[nH]n1.O=BO, barrier 305 ± 3 kJ/mol